Easiest reactions found, calculated (electronic energies, gas phase; products apart; machine-learned potential)

reaction, barrier, reaction energy (kJ/mol)
CC(=O)OC(N)C(=O)NCOC(F)(F)F>>CC(=O)O.N=CC(=O)NCOC(F)(F)F  105 ± 4  +57 ± 4
CC(=O)OC(N)C(=O)NCOC(F)(F)F>>CC(=O)O/C(N)=C(/[O-])[NH2+]COC(F)(F)F  366 ± 4  +216 ± 4
CSC(N)C(=O)NCS>>C=S.CSC(N)C(=N)O  165 ± 3  +157 ± 3
CSC(N)C(=O)NCS>>C=S.CSC(N)C(N)=O  203 ± 3  +96 ± 3
CSC(N)C(=O)NCS>>CSC(N)C(=O)[NH2+]C[S-]  206 ± 3  +195 ± 3
CSC(N)C(=O)NCS>>CSC(N)/C(O)=N\CS  211 ± 3  +76 ± 3
CSC(N)C(=O)NCS>>CS.N=CC(=O)NCS  217 ± 9  +84 ± 3
CSC(N)C(=O)NCS>>C=NC(=O)C(N)SC.S  264 ± 3  +133 ± 3
CSC(N)C(=O)NCS>>CS/C(N)=C(/O)NCS  309 ± 3  +82 ± 3